Computed reactions, easiest found (gas phase, electronic energies; reactants and products apart)

Reactions of C=N[C@@]1(CF)[C@H](C)[SiH2][C@@H]1NO
- C=N[C@@](C=N)(CF)[C@H](C)[SiH2]O: barrier 22.8 ± 0.8 kcal/mol, reaction energy -71.9 ± 0.8 kcal/mol
- C=N[C@]1(CF)C(=N)[SiH2][C@H]1C.O: barrier 54.0 ± 0.8 kcal/mol, reaction energy -24.4 ± 0.8 kcal/mol  (loss of water)
- CC([SiH2]C=N)/C(CF)=N/CO: barrier 64.1 ± 2.1 kcal/mol, reaction energy -38.1 ± 0.8 kcal/mol
- C=N/C(=C/C)CF.ONC=[SiH2]: barrier 85.6 ± 2.1 kcal/mol, reaction energy +46.8 ± 0.8 kcal/mol  (retro-[2+2] cycloaddition)
Reactions of C[C@@H]1C[C@@H](N)[C@@]1(C)C#N
- CC(=C=N)C(C)CC=N: barrier 41.6 ± 0.6 kcal/mol, reaction energy +22.0 ± 0.6 kcal/mol
- C[C@H](C#N)[C@H](C)CC=N: barrier 87.3 ± 0.6 kcal/mol, reaction energy -4.2 ± 0.6 kcal/mol
- CC(C)C(C)(C#N)C=N: barrier 95.8 ± 0.6 kcal/mol, reaction energy -3.1 ± 0.6 kcal/mol
Reactions of C/C(N)=N\O.C/C=C(/C)SN
- C[C@@H](SN)[C@H](C)[C@](C)(N)N=O: barrier 39.8 ± 0.8 kcal/mol, reaction energy -0.3 ± 0.8 kcal/mol  (addition)
- CCC(C)(O/N=C(\C)N)SN: barrier 43.6 ± 0.8 kcal/mol, reaction energy -16.3 ± 0.8 kcal/mol  (addition)
Reactions of COC(=C=C(C)CF)C(C)O
- CC=O.COC#CC(C)CF: barrier 52.6 ± 0.8 kcal/mol, reaction energy +26.8 ± 0.8 kcal/mol  (loss of acetaldehyde)
- C=O.C[C@H](C#C[C@@H](C)O)CF: barrier 52.6 ± 0.8 kcal/mol, reaction energy +15.3 ± 0.8 kcal/mol  (loss of formaldehyde)
- C=CO.COC#CC(C)CF: barrier 64.9 ± 0.8 kcal/mol, reaction energy +36.1 ± 0.8 kcal/mol
- C=CC(=C=C(C)CF)OC.O: barrier 78.7 ± 0.8 kcal/mol, reaction energy +13.2 ± 0.8 kcal/mol  (loss of water)
Reactions of CC(O)(CN)/N=C\O
- C/C(CN)=N/C=O.O: barrier 28.7 ± 0.6 kcal/mol, reaction energy +16.1 ± 0.6 kcal/mol  (loss of water)
- CC(=O)CN.N=CO: barrier 45.3 ± 0.6 kcal/mol, reaction energy +15.2 ± 0.6 kcal/mol
- C.NC/C(O)=N\C=O: barrier 62.9 ± 0.6 kcal/mol, reaction energy +11.9 ± 0.6 kcal/mol  (loss of methane)
- C[C@@]1(O)CN[C@@H](O)N1: barrier 67.4 ± 0.6 kcal/mol, reaction energy +3.7 ± 0.6 kcal/mol
- [CH2-]C(O)(C[NH3+])NC=O: barrier 69.9 ± 0.6 kcal/mol, reaction energy +56.4 ± 0.6 kcal/mol
Reactions of CC1(CP)CCC=CO1
- C[C@@]12CCC[C@@H](O1)PC2: barrier 53.1 ± 0.6 kcal/mol, reaction energy -16.4 ± 0.6 kcal/mol
- C=C(CP)CCCC=O: barrier 54.6 ± 0.6 kcal/mol, reaction energy +8.8 ± 0.6 kcal/mol
- C/C(=C\P)CCCC=O: barrier 55.8 ± 0.6 kcal/mol, reaction energy +8.6 ± 0.6 kcal/mol
- C[C@@]12CC[C@@H](CO1)PC2: barrier 59.6 ± 0.6 kcal/mol, reaction energy -13.1 ± 0.6 kcal/mol
- C/C(=C\P)CC/C=C\O: barrier 64.5 ± 0.6 kcal/mol, reaction energy +15.6 ± 0.6 kcal/mol
- C=C(CP)CC/C=C\O: barrier 65.9 ± 0.6 kcal/mol, reaction energy +17.6 ± 0.6 kcal/mol
- C/C(=C/C/C=C\O)CP: barrier 71.1 ± 0.7 kcal/mol, reaction energy +15.5 ± 0.6 kcal/mol